Calculated reactions, lowest barriers found (gas phase, electronic energies; reactants and products apart; from a machine-learned potential)

Start: C/C(Cl)=C/[SiH3].N#Cc1ccco1

| product | barrier (kcal/mol) | reaction energy (kcal/mol) | kind |
|---|---|---|---|
| C=C(Cl)C([SiH3])C(=N)c1ccco1 | 35.5 ± 0.8 | -9.6 ± 0.8 | addition |
| C/C(Cl)=C/[SiH2]C1(C#N)C=CCO1 | 38.0 ± 0.8 | -6.8 ± 0.8 | addition |
| C/C(Cl)=C/[SiH2][C@@H]1C=C[C@@H](C#N)O1 | 39.8 ± 0.8 | -5.4 ± 0.8 | addition |
| C=C(Cl)[C@@H]([SiH3])[C@]1(C#N)CC=CO1 | 46.5 ± 0.8 | -0.1 ± 0.8 | addition |
| C[C@@](Cl)(C=[SiH2])[C@H]1C=C(C#N)OC1 | 50.0 ± 0.8 | 13.9 ± 0.8 | addition |
| C[C@@]1(Cl)N=C=C2OC=C[C@@H]2[C@@H]1[SiH3] | 56.1 ± 0.8 | 38.6 ± 0.8 | [4+2] cycloaddition |
| C[C@@]1(Cl)[C@H]([SiH3])N=C=C2OC=C[C@H]21 | 56.8 ± 0.8 | 43.8 ± 0.9 | [4+2] cycloaddition |
| C/C(Cl)=C/[SiH2]N=C=C1CC=CO1 | 58.0 ± 0.8 | 2.8 ± 0.8 | addition |


Start: CC(F)S.CCOON=O

| product | barrier (kcal/mol) | reaction energy (kcal/mol) | kind |
|---|---|---|---|
| CC(F)SN=O.CCOO | 24.2 ± 0.7 | -4.6 ± 0.7 |  |
| CCOON(O)SC(C)F | 50.1 ± 0.7 | 9.8 ± 0.7 | addition |


Start: C=C1CCCC(CCC)O1

| product | barrier (kcal/mol) | reaction energy (kcal/mol) | kind |
|---|---|---|---|
| CC/C=C/CCCC(C)=O | 51.5 ± 0.4 | -0.3 ± 0.4 |  |
| CCC/C=C/CCC(C)=O | 59.7 ± 0.4 | 1.0 ± 0.4 |  |
| CCC/C=C\CCC(C)=O | 63.3 ± 0.4 | 1.3 ± 0.4 |  |
| CCCC1CCCC(=O)C1 | 77.2 ± 2.0 | -18.6 ± 0.4 | [1,3] shift of a group |
| C#CCCCC(O)CCC | 83.8 ± 0.4 | 28.4 ± 0.4 |  |
| C=C=CCCC(O)CCC | 87.3 ± 0.4 | 28.9 ± 0.4 |  |
| C=CCCCC(=O)CCC | 96.9 ± 0.5 | 2.3 ± 0.4 |  |
| C=C(CCC)O/C=C/CC | 117.8 ± 0.4 | 19.6 ± 0.4 |  |
| C#COC(CCC)CCC | 123.5 ± 0.5 | 43.7 ± 0.4 |  |


Start: CCO/C=C/Cl.OC(Cl)=C=S

| product | barrier (kcal/mol) | reaction energy (kcal/mol) | kind |
|---|---|---|---|
| CCOC(CCl)C(=S)C(=O)Cl | 17.5 ± 0.8 | -51.7 ± 0.8 | addition |
| CCOC(CCl)OC(Cl)=C=S | 31.2 ± 0.8 | -21.6 ± 0.8 | addition |